Isomers by computed energy, kcal/mol (gas phase, electronic energies; best shapes found; ±0.6 kcal/mol)

| isomer | energy |
|---|---|
| CC1(C=S)N=CCN1 | 0.0 |
| S[C@H]1C[C@]12N=CCN2 | 10.8 |
| C/C(C=S)=N/CC=N | 14.4 |
| CC1([C-]=S)N=CC[NH2+]1 | 60.0 |

| isomer | energy |
|---|---|
| C=C(CC)[C@@H]1C(=O)NC(=O)[C@@H]1CN | 0.0 |
| NC[C@H]1C(=O)NC(=O)[C@H]1C1CCC1 | 3.8 |
| NC[C@H]1C(=O)N=C(O)[C@H]1C1CCC1 | 20.2 |
| NC[C@H]1C(O)=NC(=O)[C@H]1C1CCC1 | 21.0 |
| NCCC(C(=O)N=C=O)C1CCC1 | 21.7 |

| isomer | energy |
|---|---|
| CO/N=C1/C=C(OC)C(C)C1 | 0.0 |
| C=C/C(=C\C(=C)NOC)OC | 36.1 |
| C=C1[CH-]C(OC)=CC[NH+]1OC | 67.6 |

| isomer | energy |
|---|---|
| CS[C@H]1C(=O)NC(=O)[C@H]1[Si](C)(C)C | 0.0 |
| CS[C@@H]1[C@H]2C(=O)N[C@]1(O)C[Si]2(C)C | 13.7 |
| CS[C@H]1C(=O)N=C(O)[C@H]1[Si](C)(C)C | 16.9 |
| CSC(C(N)=O)C(=C=O)[Si](C)(C)C | 21.6 |
| CSC(=C=O)C(C(N)=O)[Si](C)(C)C | 29.7 |

| isomer | energy |
|---|---|
| O[SiH]1CCN1CC=S | 0.0 |
| O[SiH2]CC/N=C/C=S | 14.5 |
| O[SiH2]CCN=C=CS | 27.7 |
| O[SiH2]CCNC=C=S | 29.8 |
| O[SiH2]CCN1C=CS1 | 35.2 |

| isomer | energy |
|---|---|
| CC1=CCC(Br)C1=S | 0.0 |
| CC1=CC[C@H]2S[C@@]12Br | 8.1 |
| CC1=C(Br)SC=CC1 | 8.3 |
| C[C@]12C=CC[C@@]1(Br)S2 | 8.7 |
| C=C/C(C)=C(/Br)C=S | 24.9 |